Lowest calculated barriers found (electronic energies, gas phase; reactants and products apart; ±0.6 kcal/mol)

reaction, barrier, reaction energy (kcal/mol)
COC/C=C\CCl>>C=C/C=C/OC.Cl  46.8  8.1
COC/C=C\CCl>>C=CCCCl.C=O  49.1  7.6
COC/C=C\CCl>>C=CC(Cl)COC  52.0  -1.7
COC/C=C\CCl>>C=C/C=C\Cl.CO  63.2  10.9
COC/C=C\CCl>>C=CC(CCl)OC  65.8  -2.5
COC/C=C\CCl>>C=C=CCOC.Cl  71.6  27.4
COC/C=C\CCl>>C=C=CCCl.CO  77.2  25.6
CC#C/C=C\CCl.O=CO>>C=C=C(/C=C\CCl)C(O)O  41.3  4.0
CC#C/C=C\CCl.O=CO>>CC(=C=CCCCl)C(=O)O  56.0  -27.0
C=NC(=O)C(O)(Cl)COC>>C=NC(=O)C(=O)COC.Cl  36.2  15.8
C=NC(=O)C(O)(Cl)COC>>CN=C=O.COCC(=O)Cl  51.1  -6.1
C=NC(=O)C(O)(Cl)COC>>COCC1(Cl)OCNC1=O  63.2  -16.0
C=NC(=O)C(O)(Cl)COC>>CO[C@H]1CNC(=O)[C@@]1(O)Cl  88.0  -28.4
C=NC(=O)C(O)(Cl)COC>>C=NC(=O)C(=O)Cl.COC  103.2  19.3